Calculated reactions (gas phase, no zero-point energy; relative to separate molecules; closed-shell steps only; machine-learned potential, ±1.8 kJ/mol)

From CO.FB(F)F

| product | barrier (kJ/mol) | kind |
|---|---|---|
| C=O.F.FBF | 239 | loss of hydrogen fluoride |
| F.OCB(F)F | 255 |  |